Retro-[2+2] cycloaddition, calculated (electronic energies, gas phase; closed-shell steps only)

barrier in eV
COC1NCO1 → C=O.COC=N: 1.44 ± 0.02
C1=NC1C1CSC1 → C=CC1C=N1.C=S: 2.64 ± 0.09
O=C1N(O)C2CN12 → C1=NC1.O=C=NO: 2.03 ± 0.02
CN[C@@]1(C)CS[C@@H]1C → C/C=C(\C)NC.C=S: 2.68 ± 0.09
COC1(C)CCC1=O → C=C(C)OC.C=C=O: 2.31 ± 0.01
C[C@@H]1N[C@@H]([SiH3])[C@@]1(C)CO → C/C=C(\C)CO.N=C[SiH3]: 2.62 ± 0.09